Computed reactions, easiest found (gas phase, electronic energies; products apart; closed-shell steps only; machine-learned potential)

**CSCSCc1ccc(F)cc1**

| product | barrier (kcal/mol) | reaction energy (kcal/mol) | kind |
|---|---|---|---|
| C=C1C=CC(F)=CC1.CSC=S | 57.5 ± 0.8 | +45.6 ± 0.8 |  |
| CS[C@H]1SC[C@H]2C=CC(F)=C[C@H]12 | 106.0 ± 0.9 | +18.1 ± 0.8 |  |


**CC(=O)CSCc1ccc(C)cc1**

| product | barrier (kcal/mol) | reaction energy (kcal/mol) | kind |
|---|---|---|---|
| C=C(C)O.Cc1ccc(C=S)cc1 | 45.6 ± 0.9 | +28.8 ± 0.9 |  |


**C/C(Br)=N\C1CO1**

| product | barrier (kcal/mol) | reaction energy (kcal/mol) | kind |
|---|---|---|---|
| C=C(Br)/N=C\CO | 42.9 ± 0.5 | -3.4 ± 0.5 |  |
| CC(Br)/N=C\C=O | 44.2 ± 0.5 | -13.1 ± 0.5 |  |


**S=C1CSC1S**

| product | barrier (kcal/mol) | reaction energy (kcal/mol) | kind |
|---|---|---|---|
| S=CC1(S)CS1 | 18.6 ± 0.4 | +2.2 ± 0.4 |  |
| S=C1SCC1S | 39.5 ± 0.5 | -8.9 ± 0.4 |  |
| S=CC(=S)CS | 40.4 ± 0.4 | +0.8 ± 0.4 |  |
| C=S.S=C=CS | 48.7 ± 0.4 | +35.1 ± 0.4 | retro-[2+2] cycloaddition |
| [S-][C@H]1C=[S+][C@H]1S | 53.0 ± 0.4 | +49.7 ± 2.0 | [1,2] hydrogen shift |
| C=C=S.S=CS | 53.3 ± 2.0 | +23.6 ± 0.4 | retro-[2+2] cycloaddition |